Calculated relative energies of isomers, kcal/mol (electronic energies, gas phase; best shapes found)

CCC(C)(Cl)N(C)NC=S  0.0
CCC(C)(Cl)N(C)/N=C/S  7.8 ± 0.7
CCC(C)(Cl)[NH+](C)/N=[C-]/S  47.4 ± 0.7

---

FC=C=CC=S  0.0
FC#C/C=C\S  12.4 ± 0.4
F[C]/C=C/C=S  44.2 ± 2.1

---

C/C(=C/N)N(S)C=O  0.0
CC(C=O)(CN)N=S  28.9 ± 2.1
C[C@]1(N=S)[C@@H](N)[C@@H]1O  41.0 ± 2.1

---

CCNC(=O)C(C)CN  0.0
CCN/C(O)=C(\C)CN  23.4 ± 0.6
CC[NH2+]/C([O-])=C(\C)CN  47.5 ± 0.6

---

O=C1CN/C1=C/O  0.0
O=CC1=C(O)CN1  6.5 ± 0.5
O/C=C1\[C]OCN1  31.4 ± 0.5

---

OC1CCN=N1  0.0
N=NCCC=O  10.9 ± 0.4
CC/N=N\C=O  17.3 ± 0.4
OC1CC=[NH+][N-]1  17.9 ± 0.4
OC1=[NH+][N-]CC1  26.1 ± 0.4
[O-]C1CC[NH+]=N1  36.5 ± 0.4